Calculated start, saddle point and product (electronic energies, gas phase; ±0.5 kcal/mol)

O=C(F)/C=N/CCO → C=NCC(=O)F.C=O (loss of formaldehyde)

Reactant (Å):
O 1.525 -3.085 1.444
C 0.678 -2.256 1.397
F -0.511 -2.434 1.972
C 0.816 -0.941 0.711
N -0.112 -0.083 0.753
C 0.114 1.163 0.047
C -0.963 1.332 -1.012
O -0.888 0.322 -2.000
H 1.772 -0.800 0.205
H 1.102 1.203 -0.421
H 0.024 1.974 0.772
H -0.811 2.277 -1.528
H -1.946 1.347 -0.537
H -1.213 -0.494 -1.615

Transition state (Å), 50 kcal/mol above it:
O 2.305 -2.291 0.953
C 1.199 -1.866 0.909
F 0.263 -2.281 1.771
C 0.702 -0.826 -0.022
N -0.634 -0.760 -0.255
C -1.017 0.160 -1.113
C -0.740 1.684 0.220
O 0.444 1.557 0.678
H 1.402 -0.627 -0.834
H -2.076 0.238 -1.319
H -0.330 0.554 -1.863
H -1.591 1.465 0.863
H -0.896 2.396 -0.588
H 0.766 0.345 0.598

Product (Å), at 18 kcal/mol:
O 1.695 -2.506 0.720
C 0.949 -1.591 0.709
F -0.009 -1.472 1.646
C 0.935 -0.432 -0.251
N -0.408 -0.178 -0.739
C -0.552 -0.171 -1.999
C -1.129 1.651 1.436
O -0.009 2.096 1.509
H 1.658 -0.648 -1.039
H -1.535 0.027 -2.410
H 0.269 -0.355 -2.696
H -1.415 0.719 1.940
H -1.914 2.163 0.860
H 1.259 0.447 0.314

Changing bonds at start, saddle and product (Å; atoms numbered as listed): C6-C7 1.52, 2.04, 3.93; O8-H14 0.96, 1.26, 2.40; C4-H14 3.12, 1.33, 1.09


N#CC(=O)C(O)P → N#CC(=O)C=P.O (loss of water)

Reactant (Å):
N -0.439 -0.572 -3.071
C 0.018 -0.603 -2.009
C 0.613 -0.611 -0.665
O 1.388 -1.476 -0.334
C 0.209 0.502 0.259
O 0.964 0.459 1.430
P -1.655 0.427 0.538
H 0.378 1.444 -0.275
H 1.505 -0.341 1.387
H -1.599 1.357 1.595
H -1.593 -0.698 1.389

Transition state (Å), 49 kcal/mol above it:
N -0.129 -0.846 -3.084
C 0.105 -0.738 -1.957
C 0.472 -0.567 -0.551
O 1.071 -1.429 0.059
C 0.030 0.694 0.091
O 0.707 0.718 1.451
P -1.772 0.675 0.582
H 0.335 1.589 -0.441
H 1.099 -0.182 1.544
H -0.346 0.715 1.877
H -1.786 -0.743 0.675

Product (Å), at 5 kcal/mol:
N 1.773 -0.331 -3.078
C 1.113 -0.325 -2.128
C 0.261 -0.279 -0.923
O 0.460 -1.082 -0.037
C -0.761 0.775 -0.932
O 0.139 -0.131 2.720
P -2.005 0.937 0.179
H -0.691 1.490 -1.743
H 0.335 -0.622 1.915
H 0.855 -0.344 3.318
H -1.690 -0.202 0.956

Changing bonds at start, saddle and product (Å; atoms numbered as listed): C5-O6 1.39, 1.52, 3.87; P7-H10 1.41, 1.93, 4.43; O6-H10 2.72, 1.14, 0.96